Calculated reactions (electronic energies, gas phase; relative to separate molecules; closed-shell steps only)

# COC(=O)c1ccc(N[N+](=O)[O-])o1

| product | barrier (kJ/mol) | kind |
|---|---|---|
| COC(=O)c1ccc(/N=[N+](\[O-])O)o1 | 150 ± 4 | [1,3] hydrogen shift |
| COC(=O)c1ccc(O[N+](=N)[O-])o1 | 275 ± 4 | [1,3] shift of a group |


# C=CC(=C)OC.CC(=O)OCB(O)O

| product | barrier (kJ/mol) | kind |
|---|---|---|
| C=CC(COB(O)COC(C)=O)OC | 312 ± 4 | addition |


# CO.COC(=O)CSC

| product | barrier (kJ/mol) | kind |
|---|---|---|
| COC(O)(CSC)OC | 163 ± 3 | addition |
| COC.CSCC(=O)O | 289 ± 3 |  |
| CO.CSCC(=O)CO | 321 ± 3 |  |
| COC(=O)OC.CSC | 335 ± 3 |  |


# COC(=O)CC#N.Nc1ccccc1

| product | barrier (kJ/mol) | kind |
|---|---|---|
| CO[C@@]1(CC#N)O[C@]2(N)C=C[C@H]1C=C2 | 184 ± 4 | [4+2] cycloaddition |


# C#N.CC(=O)OCN(C)C

| product | barrier (kJ/mol) | kind |
|---|---|---|
| CC(=O)O/C=N\CN(C)C | 137 ± 3 |  |
| C=C(OC=N)OCN(C)C | 202 ± 3 | addition |
| CC=O.CN(C)COC#N | 371 ± 3 |  |
| CC(=O)OC(C=N)N(C)C | 390 ± 3 | addition |


# CCC1=C(N)C(N=O)=N1

| product | barrier (kJ/mol) | kind |
|---|---|---|
| CCC1=NC1(N)C#[N+][O-] | 69 ± 9 | [1,2] shift of a group |
| CCC1=[N+]=C(N[O-])C1=N | 115 ± 3 | [1,4] hydrogen shift |


# C=CO.CC(=O)OCS(C)(=O)=O

| product | barrier (kJ/mol) | kind |
|---|---|---|
| C=COC(C)=O.CS(=O)(=O)CO | 174 ± 4 |  |
| C=S(=O)(COC(C)=O)OCCO | 298 ± 4 | addition |
| CC(=O)OC=S(C)(=O)OCCO | 307 ± 4 | addition |


# CCSN1CC(C)(C)C1

| product | barrier (kJ/mol) | kind |
|---|---|---|
| C=C.CC1(C)CN(S)C1 | 252 ± 3 | loss of ethylene |
| C=C(C)C.C=NSCC | 265 ± 9 | retro-[2+2] cycloaddition |


# C=CCC(=O)OCS

| product | barrier (kJ/mol) | kind |
|---|---|---|
| C=CCC(=O)O.C=S | 123 ± 2 |  |
| C=CCC(=O)S.C=O | 233 ± 2 | loss of formaldehyde |
| O=C1CCCSCO1 | 264 ± 3 |  |
| C=CC=C=O.OCS | 302 ± 2 |  |
| C=C/C=C(/O)OCS | 303 ± 2 | [1,3] hydrogen shift |


# CC1CNNC1=N

| product | barrier (kJ/mol) | kind |
|---|---|---|
| CC(C=N)C(=N)N | 287 ± 9 |  |
| CC(C#N)CNN | 298 ± 2 |  |
| CC1=C(N)NNC1 | 316 ± 2 | [1,3] hydrogen shift |
| CC1=C([NH-])[NH2+]NC1 | 367 ± 2 | hydrogen shift |


# CC1(Oc2cc(F)no2)CC1

| product | barrier (kJ/mol) | kind |
|---|---|---|
| C=C1CC1.O=C1CC(F)=NO1 | 226 ± 3 |  |
| C=C1CC1.Oc1cc(F)no1 | 283 ± 3 |  |
| CC1=CC1.Oc1cc(F)no1 | 320 ± 3 |  |
| CC(=O)CCc1cc(F)no1 | 363 ± 3 |  |


# COC(=O)CF.[SiH4]

| product | barrier (kJ/mol) | kind |
|---|---|---|
| COC(CF)O[SiH3] | 158 ± 2 | addition |
| CO[SiH3].O=CCF | 191 ± 2 |  |
| COC(C)=O.F[SiH3] | 275 ± 2 |  |
| CO.O=C([SiH3])CF | 304 ± 2 |  |
| COC(O)([SiH3])CF | 313 ± 2 | addition |
| COC(=O)C(F)[SiH3].[H][H] | 328 ± 2 |  |